Lowest calculated barriers found (gas phase, no zero-point energy; products apart; ±4 kJ/mol)

**CO[P+](OC)(OCC(N)=O)O[B-](F)(F)F**

| product | barrier (kJ/mol) | reaction energy (kJ/mol) |
|---|---|---|
| COP1(OC)(OB(F)F)OCC(N)(F)O1 | 184 | 161 |
| CO[P+](OC)(OCC(=N)O)O[B-](F)(F)F | 217 | 74 |
| COP1(OC)([OH+][B-](F)(F)F)OC=C(N)O1 | 293 | 205 |
| CO[P+](OC)(OC=C=O)O[B-](F)(F)F.N | 336 | 229 |